Calculated relative energies of isomers, kJ/mol (gas phase, no zero-point energy; best shapes found; from a machine-learned potential)

N=C1C=CCC1CC=O  0
N#CC1C=COCCC1  26 ± 3
N=C1[C@H]2C=CO[C@@H]1CC2  31 ± 3
NC1=C2C=COC1CC2  224 ± 3

C=C(Br)/C=C(\F)Cl  0
FC1=C(Br)CC1Cl  14 ± 2
FC1(Cl)C=C1CBr  92 ± 2
F[C@]1(Cl)[C@@H]2C[C@@]21Br  101 ± 2
F[C@@]1(Br)[C@@H]2C[C@]21Cl  105 ± 2

C=C(C#CC(C)N)CC  0
CCC(C)=C=C=C(C)N  5 ± 3
C=C(/C=C1/NC1C)CC  24 ± 3

CC(C)(C)[OH+]CO  0
C[OH+]C(C)(C)CO  2 ± 1
CC(C)C[OH+]CO  32 ± 1